Calculated relative energies of isomers, eV (gas phase, no zero-point energy; best shapes found; machine-learned potential, ±0.02 eV)

CNC(Cl)SC=S  0.00
CN1SCSC1Cl  0.02
CN(C=S)SCCl  0.06
C=[N+]([S-])C(Cl)SC  0.99

---

C1=C[C@@H]([C@H]2CO2)N=C1  0.00
C#CCN/C=C\C=O  0.35
C#CC/N=C\CC=O  0.91
C#C/C=N\C=C\CO  1.04
C#C/C=N/C=C/CO  1.04
C#C/C=N\C=C\OC  1.25
C#C/C=N/C=C/OC  1.30
C#CCN=C=CCO  1.45
C#CC/N=C\C1CO1  1.82